Computed activation energies (electronic energies, gas phase; from a machine-learned potential, ±0.6 kcal/mol)

Reactions of CC[C@]1(F)C[C@H](N)O1

| product | barrier (kcal/mol) | kind |
|---|---|---|
| C=CN.CCC(=O)F | 32 | retro-[2+2] cycloaddition |
| C=C(F)CC.NC=O | 58 | retro-[2+2] cycloaddition |
| CCC(C)(F)OC=N | 94 |  |